[1,5] hydrogen shift, calculated (gas phase, no zero-point energy; closed-shell steps only; from a machine-learned potential)

reaction energy in kJ/mol
- CC(=N\C(=O)[SiH3])/C(O)=C(/C)N → CC(=N)/C(O)=C(/C)NC(=O)[SiH3]: -31 ± 3
- CN1O/C(=C/S)C1=O → CN1OC(C=S)=C1O: 66 ± 2
- C/C(=N/C=S)C(=C=C=N)CF → C/C(N=C=S)=C(/C=C=N)CF: -146 ± 3
- C#CC=C=C(O)N=C → C#CC#C/C(O)=N\C: -62 ± 2
- C/C(C=C=N)=N\O → C/C(=C/C#N)NO: -65 ± 2
- C=C(N)/C(F)=C\CC → C/C=C/C(F)=C(\C)N: -25 ± 2
- O=C(C#CO)C#CCl → O=C=C=C(O)C#CCl: -81 ± 2
- CC(=C/S)/N=C(/C)O → C/C(C=S)=N/C(C)O: 72 ± 2
- C#C/C(=C\NC)CCl → C=C=C(/C=N/C)CCl: -8 ± 2
- CC1=C=CN=C1 → CC1=CN=C=C1: -17 ± 9
- C=C=NC#CC(C)C → C=CN=C=C=C(C)C: -39 ± 2
- FC1CN=C/C(=N\S)S1 → FC1C=NC=C(NS)S1: 11 ± 3
- C=CC1=CC(N)C1 → C/C=C1\C=C(N)C1: -25 ± 2
- C=C1C(O)=CNC1C → CC1=C(O)C=NC1C: -45 ± 2
- C=CC1=NCC(=N)C1 → C/C=C1\CC(=N)C=N1: -9 ± 2
- BN(C)C(C)/C=N/C=N/N → BN(C)C(C)C/N=C/N=N: 52 ± 3